Easiest reactions found, calculated (electronic energies, gas phase; products apart; closed-shell steps only; machine-learned potential)

C/C=C1\CN(NC)C1CC
→ C=C.CCC1=CN(NC)C1: barrier 283 ± 3 kJ/mol, ΔE +135 ± 3 kJ/mol  (loss of ethylene)

* * *

CN(O)C(=O)CO
→ C[NH+](O)C1([O-])CO1: barrier 211 ± 2 kJ/mol, ΔE +186 ± 2 kJ/mol
→ CN(O)/C(O)=C\O: barrier 286 ± 2 kJ/mol, ΔE +111 ± 2 kJ/mol  ([1,3] hydrogen shift)
→ C=NC(=O)CO.O: barrier 292 ± 2 kJ/mol, ΔE -58 ± 2 kJ/mol  (loss of water)
→ C[NH+](O)/C([O-])=C/O: barrier 301 ± 2 kJ/mol, ΔE +147 ± 2 kJ/mol  ([1,3] hydrogen shift)
→ C=NO.O=CCO: barrier 361 ± 2 kJ/mol, ΔE +118 ± 2 kJ/mol

* * *

C=C[C@@](C)(NCC)[C@@H](N)S
→ C=C[C@@](C)(NCC)[C@@H]([NH3+])[S-]: barrier 135 ± 3 kJ/mol, ΔE +61 ± 3 kJ/mol  ([1,3] hydrogen shift)
→ C=CC(C)(C=N)NCC.S: barrier 175 ± 3 kJ/mol, ΔE +74 ± 3 kJ/mol  (loss of hydrogen sulfide)
→ CCN[C@@]1(C)[C@H](S)N[C@@H]1C: barrier 305 ± 9 kJ/mol, ΔE +15 ± 3 kJ/mol

* * *

CONCCOC(C)O
→ CC=O.CONCCO: barrier 205 ± 3 kJ/mol, ΔE +60 ± 3 kJ/mol  (loss of acetaldehyde)
→ CC(O)OCC=N.CO: barrier 264 ± 3 kJ/mol, ΔE -74 ± 3 kJ/mol  (loss of methanol)
→ C=CO.CONCCO: barrier 294 ± 3 kJ/mol, ΔE +99 ± 3 kJ/mol

* * *

C=C1CNC=CS1
→ C=C1[CH-][NH+]=CCS1: barrier 198 ± 2 kJ/mol, ΔE +85 ± 2 kJ/mol  (hydrogen shift)
→ C=C1CN=C[CH-][SH+]1: barrier 247 ± 2 kJ/mol, ΔE +214 ± 2 kJ/mol  (hydrogen shift)
→ C=C1CC(C=N)S1: barrier 271 ± 2 kJ/mol, ΔE +41 ± 2 kJ/mol  ([3,3] sigmatropic shift)
→ C=C=C.N=CC=S: barrier 290 ± 3 kJ/mol, ΔE +205 ± 2 kJ/mol  (retro-[4+2] cycloaddition)
→ C=CC/N=C\C=S: barrier 313 ± 2 kJ/mol, ΔE +94 ± 2 kJ/mol
→ C[C@@]12CN=C[C@@H]1S2: barrier 331 ± 9 kJ/mol, ΔE -24 ± 2 kJ/mol
→ CC1=[S+][C-]=CNC1: barrier 384 ± 2 kJ/mol, ΔE +219 ± 2 kJ/mol  ([1,4] hydrogen shift)

* * *

CN1C[C@@H]2C=C[C@@H]21
→ CN1C=CC=CC1: barrier 141 ± 9 kJ/mol, ΔE -170 ± 2 kJ/mol  (ring opening)
→ C=NCC1C=CC1: barrier 166 ± 2 kJ/mol, ΔE -54 ± 2 kJ/mol
→ C1=CC=C1.C=NC: barrier 255 ± 3 kJ/mol, ΔE +202 ± 2 kJ/mol  (retro-[4+2] cycloaddition)

* * *

C=NOCO
→ C=O.C=[NH+][O-]: barrier 110 ± 2 kJ/mol, ΔE +121 ± 2 kJ/mol  (loss of formaldehyde)
→ C=NO.C=O: barrier 225 ± 1 kJ/mol, ΔE +75 ± 2 kJ/mol  (loss of formaldehyde)
→ C=O.CN=O: barrier 237 ± 2 kJ/mol, ΔE +129 ± 1 kJ/mol  (loss of formaldehyde)

* * *

C=C(CC)C(CN)/N=N/N
→ C=C(CC)C(CN)NN=N: barrier 187 ± 3 kJ/mol, ΔE +21 ± 3 kJ/mol  ([1,3] hydrogen shift)
→ C/C=C1\CN(N)NC1CN: barrier 260 ± 3 kJ/mol, ΔE +25 ± 3 kJ/mol
→ C=C(CC)C1CNN(N)N1: barrier 279 ± 9 kJ/mol, ΔE +106 ± 3 kJ/mol